Easiest reactions found, calculated (electronic energies, gas phase; products apart, ions in contact; closed-shell steps only; from a machine-learned potential)

reaction, reaction energy, barrier (kcal/mol)
[SiH3]C[S-]>>[SiH2-]CS,20.4 ± 0.2,32.4 ± 0.2
[SiH3]C[S-]>>C[SiH2][S-],-42.0 ± 0.2,52.0 ± 0.2
[SiH3]C[S-]>>[SiH3][CH-]S,28.0 ± 0.2,54.8 ± 0.2
[SiH3]C[S-]>>[H][H].[SiH2]=C[S-],41.2 ± 0.3,74.1 ± 0.2
C/C=C(/C#CSC#N)CC>>C=CC(=C=CSC#N)CC,-3.4 ± 0.7,71.6 ± 0.7
C/C=C(/C#CSC#N)CC>>C.C=CC(=C)C#CSC#N,20.4 ± 0.7,82.5 ± 2.1
C/C=C(/C#CSC#N)CC>>CCC1=C(C)C/1=C/SC#N,7.0 ± 0.7,91.3 ± 2.1
C/C=C(/C#CSC#N)CC>>C/C=C1/C(=C\SC#N)C1C,9.0 ± 0.7,96.5 ± 0.7
CC(=S)N(/C=C(/N)O)P(C)F>>CC(=S)N(/C=C(/[NH3+])[O-])P(C)F,20.3 ± 0.8,39.5 ± 0.8
CC(=S)N(/C=C(/N)O)P(C)F>>CC=S.CP(F)/N=C\C(N)=O,14.5 ± 0.8,67.7 ± 2.1
CC(=S)N(/C=C(/N)O)P(C)F>>CC(=S)N(C=C=N)P(C)F.O,28.7 ± 0.8,69.7 ± 0.8
CC#CC(C)(Br)P(O)CC>>CC=C=C(C)Br.CCP=O,26.5 ± 0.7,32.3 ± 0.7
CC#CC(C)(Br)P(O)CC>>CCP(O)C(C)=C=C(C)Br,0.2 ± 0.7,48.1 ± 2.1
CC#CC(C)(Br)P(O)CC>>CC1=CC(C)(Br)P(O)CC1,-32.7 ± 0.7,78.3 ± 0.7